Computed reactions, easiest found (gas phase, electronic energies; products apart; closed-shell steps only; machine-learned potential, ±0.9 kcal/mol)

Start: C/N=C(/Cc1ccc(F)cc1)OC(C)=O

| product | barrier (kcal/mol) | reaction energy (kcal/mol) | kind |
|---|---|---|---|
| C=NC(=O)Cc1ccc(F)cc1.CC=O | 56 | 27 | loss of acetaldehyde |

Start: C/N=C(/CC(=O)O)c1cccs1

| product | barrier (kcal/mol) | reaction energy (kcal/mol) | kind |
|---|---|---|---|
| CN/C(=C\C(=O)O)c1cccs1 | 50 | -8 | [1,3] hydrogen shift |